Calculated start, saddle point and product (gas phase, no zero-point energy; ±0.6 kcal/mol)

C/C=C(/Br)C(=N)CN → C=C/C(Br)=C(\N)CN ([1,5] hydrogen shift)

Reactant (Å):
C -0.05 1.91 -1.49
C 0.97 1.65 -0.41
C 0.91 0.67 0.49
Br 2.32 0.46 1.74
C -0.18 -0.34 0.61
N -1.40 -0.03 0.77
C 0.22 -1.80 0.48
N -0.87 -2.75 0.52
H -0.81 1.13 -1.53
H -0.54 2.86 -1.32
H 0.45 1.97 -2.45
H 1.82 2.31 -0.38
H -1.50 0.98 0.85
H 0.93 -2.03 1.27
H 0.77 -1.92 -0.46
H -1.37 -2.64 1.39
H -1.54 -2.52 -0.20

Transition state (Å), 44.7 kcal/mol above it:
C -0.04 2.03 -1.33
C 1.02 1.67 -0.46
C 0.94 0.67 0.50
Br 2.51 0.33 1.51
C -0.06 -0.30 0.38
N -1.18 0.01 -0.32
C 0.21 -1.77 0.61
N -0.96 -2.58 0.90
H -0.69 0.76 -1.27
H -0.95 2.45 -0.92
H 0.26 2.51 -2.25
H 2.02 2.02 -0.70
H -1.60 0.85 0.07
H 0.94 -1.89 1.40
H 0.68 -2.16 -0.30
H -1.32 -2.35 1.82
H -1.69 -2.34 0.24

Product (Å), at 4.9 kcal/mol:
C 0.34 2.62 -0.80
C 1.25 1.65 -0.76
C 1.12 0.42 0.03
Br 2.67 0.06 1.07
C 0.10 -0.46 -0.02
N -0.94 -0.32 -0.94
C 0.04 -1.74 0.78
N -1.26 -2.13 1.29
H -0.97 0.57 -1.41
H -0.57 2.57 -0.21
H 0.49 3.50 -1.41
H 2.17 1.76 -1.32
H -1.84 -0.58 -0.57
H 0.73 -1.67 1.61
H 0.40 -2.55 0.14
H -1.68 -1.39 1.85
H -1.90 -2.39 0.56

Bond lengths, start to saddle to product (Å; atoms in order): C1-H9 1.09, 1.42, 2.51; N6-H9 2.65, 1.31, 1.01


CC1=C(SN)CNO1 → C=C1ONCC1=S.N (loss of ammonia)

Reactant (Å):
C -1.17 -1.24 1.46
C -0.45 -0.90 0.21
C -0.16 0.28 -0.36
S -0.67 1.84 0.20
N 0.83 2.51 0.72
C 0.73 -0.00 -1.54
N 0.58 -1.45 -1.74
O 0.04 -1.96 -0.48
H -1.48 -0.33 1.96
H -0.51 -1.81 2.11
H -2.04 -1.86 1.24
H 0.83 2.64 1.72
H 0.99 3.39 0.25
H 1.77 0.23 -1.31
H 0.45 0.52 -2.45
H -0.23 -1.58 -2.35

Transition state (Å), 47.4 kcal/mol above it:
C -0.82 -0.90 1.37
C -0.55 -0.76 0.01
C -0.54 0.42 -0.74
S -0.63 1.86 0.13
N 0.52 1.44 1.54
C 0.41 0.15 -1.89
N 0.37 -1.32 -2.00
O 0.11 -1.76 -0.63
H -1.65 -0.29 1.73
H 0.16 0.30 1.68
H -0.73 -1.88 1.81
H 0.32 1.99 2.36
H 1.49 1.54 1.26
H 1.44 0.46 -1.68
H 0.11 0.57 -2.85
H -0.51 -1.54 -2.46

Product (Å), at 5.5 kcal/mol:
C -1.63 -1.04 1.12
C -0.88 -0.74 0.06
C -0.80 0.55 -0.65
S -1.69 1.88 -0.40
N 1.69 1.05 1.36
C 0.30 0.33 -1.65
N 0.38 -1.12 -1.80
O 0.00 -1.63 -0.50
H -2.27 -0.28 1.54
H 1.15 0.30 1.77
H -1.60 -2.03 1.57
H 1.30 1.92 1.70
H 2.62 0.99 1.75
H 1.23 0.71 -1.22
H 0.10 0.81 -2.61
H -0.39 -1.42 -2.39

Changing bonds at start, saddle and product (Å; atoms numbered as listed): C1-H10 1.09, 1.58, 3.16; S4-N5 1.72, 1.86, 3.90; N5-H10 4.73, 1.20, 1.01